Computed reactions, easiest found (electronic energies, gas phase; relative to separate molecules; closed-shell steps only; machine-learned potential)

CC1=NBON1.Cl[C@@]12N=C[C@@H]1N2
- CC1=[NH+]O[BH-](/N=C/C2N=C2Cl)N1: ΔE -33.7 ± 0.8 kcal/mol, barrier 12.5 ± 0.8 kcal/mol

CN1NCCC1(C)C
- C=C(C)CCNNC: ΔE 15.8 ± 0.6 kcal/mol, barrier 66.3 ± 0.6 kcal/mol
- C=NC(C)(C)CCN: ΔE -9.1 ± 0.6 kcal/mol, barrier 69.4 ± 0.6 kcal/mol
- CN1[NH2+]C[CH-]C1(C)C: ΔE 72.6 ± 0.6 kcal/mol, barrier 78.3 ± 0.6 kcal/mol  (hydrogen shift)

COC=C1CC1
- CC1(C=O)CC1: ΔE -34.4 ± 0.2 kcal/mol, barrier 70.5 ± 0.2 kcal/mol  ([1,3] shift of a group)
- C=C/C=C/OC: ΔE -21.1 ± 0.2 kcal/mol, barrier 79.5 ± 2.0 kcal/mol
- CCC#COC: ΔE 3.7 ± 0.2 kcal/mol, barrier 82.8 ± 2.0 kcal/mol